Calculated relative energies of isomers, kcal/mol (gas phase, electronic energies; best shapes found; from a machine-learned potential, ±0.6 kcal/mol)

C=C1[BH2-][O+]=C(C)CN1 < B/C(C)=N/CC(C)=O < C=C1CNC2(C)[BH2-][O+]12
0, 12, 15

---

C[C@@]12CC[C@@H](COC1)[C@@H]2N < C=C[C@H]1COC[C@H](C)[C@H]1N < C/C=C/COCC(C)C=N
0, 17, 32

---

O=C1CCCN1Cc1ccccc1 < C=CCC(=O)NCc1ccccc1 < C=CC/C(O)=N\Cc1ccccc1
0, 17, 32

---

C=CO/C(C)=C(\C)C(C)=O < C=COC(=C)/C(C)=C(/C)O < C=C=C(C)C(C)(O)CC=O
0, 7, 11

---

C=C1COC(C)(C)P1Cl < C=C1COC(C)(Cl)P1C < C=C(Cl)P(C)C(=C)CO < C=C(Cl)OC/C(C)=P\C
0, 13, 30, 38

---

O=C(O)CNC(=O)COP(=O)(O)O < O=C(O)CNC1(O)COP(=O)(O)O1 < O=C(COP(=O)(O)O)NC=C(O)O
0, 18, 22

---

O=C1NC(=O)C(S)N1 < O=C1N=C(O)C(S)N1 < O=C1NC(O)=NC1S < O=c1[nH]c(O)c(S)[nH]1 < O=C1NC(=O)C([S-])[NH2+]1 < O=C1[NH+]=C(O)NC1[S-]
0, 15, 16, 18, 38, 42

---

CCNC(=O)CP(C)(C)=O < CCN/C(O)=C/P(C)(C)=O < CCN/C(O)=C\P(C)(C)=O < CCN1C(=O)CP1(C)(C)O < C=P(C)(C)OC(=O)NCC < C=P(C)(O)CC(=O)NCC
0, 14, 19, 32, 38, 40

---

C/C=C(/CN)C(C)CC=O ≈ C/C=C(\CN)C(C)CC=O < C=COC(C)/C(=C\C)CN
0, 0, 15

---

C=C(C)CNC(C)=O < C=CCCNC(C)=O < CC(=O)NCC1CC1 < C/C(O)=N\CC1CC1 < C=C(O)NCC1CC1
0, 2, 9, 22, 33